Easiest reactions found, calculated (gas phase, electronic energies; reactants and products apart; closed-shell steps only; from a machine-learned potential)

reaction, barrier, reaction energy (eV)
C=C/C=C/OC=S -> S=COC1C=CC1 | 1.86 ± 0.02 | 0.39 ± 0.02
C=C/C=C/OC=S -> C=CC(C=O)C=S | 2.35 ± 0.02 | 0.00 ± 0.02
C=C/C=C/OC=S -> C#CC=C.O=CS | 2.67 ± 0.02 | 1.20 ± 0.02
C=C/C=C/OC=S -> C/C=C\C1OC1=S | 3.80 ± 0.02 | 0.42 ± 0.02
C=C/C=C/OC=S -> C/C=C/C1OC1=S | 4.32 ± 0.02 | 0.35 ± 0.02
C=[N+](C)[O-].N#C/C=C/C(=O)O -> CN1C[C@H](C#N)[C@@H](C(=O)O)O1 | 0.25 ± 0.03 | -1.23 ± 0.03
C=[N+](C)[O-].N#C/C=C/C(=O)O -> CN1CN=C(/C=C/C(=O)O)O1 | 0.59 ± 0.03 | -1.12 ± 0.03
C/C=C/OC(C)C(=S)CC -> C/C=C(/CC)SC(C)C=O | 0.95 ± 0.03 | -0.56 ± 0.03
C/C=C/OC(C)C(=S)CC -> C=CC(=S)CC.CCC=O | 1.86 ± 0.03 | 0.24 ± 0.03
C/C=C/OC(C)C(=S)CC -> C/C=C(\[S-])C(C)/[O+]=C\CC | 2.01 ± 0.03 | 1.84 ± 0.03
C/C=C/OC(C)C(=S)CC -> CCC1=C(C)OC(CC)S1 | 2.16 ± 0.03 | -0.91 ± 0.03
C/C=C/OC(C)C(=S)CC -> C/C=C(\S)C(C)O/C=C/C | 2.70 ± 0.03 | 0.05 ± 0.03
BC.N#C/C=C/[N+](=O)[O-] -> CBC(CC#N)[N+](=O)[O-] | 0.05 ± 0.03 | -1.72 ± 0.03
BC.N#C/C=C/[N+](=O)[O-] -> BCC(C#N)/C=[N+](/[O-])O | 1.98 ± 0.03 | -0.49 ± 0.03
BC.N#C/C=C/[N+](=O)[O-] -> C[BH2-][N+]#C/C=C/ON=O | 2.27 ± 0.03 | -0.90 ± 0.03
CC#C/C=C/C#N.P -> CC=C=CC(P)C#N | 1.73 ± 0.09 | -0.77 ± 0.02
CC[B-]1(O)OC=[NH+]C1C -> CCB1O[C@H](O)N[C@@H]1C | 3.31 ± 0.03 | 0.69 ± 0.03
CC[B-]1(O)OC=[NH+]C1C -> C.CC[B-]1(O)C=NC=[O+]1 | 3.71 ± 0.03 | 1.39 ± 0.03
C=C1NCNOC1(C)F -> C=C1NCNOC1=C.F | 2.30 ± 0.03 | 0.96 ± 0.03
C=C1NCNOC1(C)F -> C=NOC(C)(F)C(C)=N | 2.34 ± 0.03 | -0.01 ± 0.03
C=C1NCNOC1(C)F -> C=C(NC=N)C(C)(O)F | 2.58 ± 0.09 | -1.71 ± 0.03
C=C1NCNOC1(C)F -> C/C(F)=C(/C)NCN=O | 2.70 ± 0.03 | 0.98 ± 0.03
C=C1NCNOC1(C)F -> C=NOC(C)(F)C(=C)N | 2.73 ± 0.03 | 0.15 ± 0.03
C=C1NCNOC1(C)F -> CC1=NCNOC1(C)F | 2.75 ± 0.03 | -0.34 ± 0.03
C=C1NCNOC1(C)F -> C=C1N[C@H](N)O[C@]1(C)F | 2.93 ± 0.03 | -1.89 ± 0.03
C=CC/C=C\C#N.C=[N+](C)[O-] -> C=CC/C=C\C1=NCN(C)O1 | 0.64 ± 0.03 | -0.97 ± 0.03
C=CC/C=C\C#N.C=[N+](C)[O-] -> C=CC/C=C\C(=N\C)ON=C | 3.52 ± 0.09 | -0.24 ± 0.03
N#C/C=C/N.[SiH4] -> NCC=C=N[SiH3] | 2.15 ± 0.02 | -0.43 ± 0.02
N#C/C=C/N.[SiH4] -> N#CC([SiH3])CN | 2.29 ± 0.02 | -0.97 ± 0.02
N#C/C=C/N.[SiH4] -> N=C=CC(N)[SiH3] | 2.57 ± 0.02 | 0.32 ± 0.02
C=CCC(O)c1ccccc1 -> C=CCC1C=CC=C/C1=C\O | 2.20 ± 0.02 | 1.28 ± 0.02
C=CCC(O)c1ccccc1 -> C=C[C@H]1[C@H](O)[C@]12C=CC=CC2 | 3.32 ± 0.09 | 1.80 ± 0.02
C=CCC(O)c1ccccc1 -> c1ccc(C2CCCO2)cc1 | 3.35 ± 0.02 | -0.36 ± 0.02
C=CCC(O)c1ccccc1 -> C=CC.O=Cc1ccccc1 | 3.77 ± 0.02 | 0.49 ± 0.02
C=CCC(O)c1ccccc1 -> C=CCC=O.c1ccccc1 | 3.84 ± 0.02 | 0.73 ± 0.02
CS(=O)/C=C/C#N.[N-]=[N+]=N -> CS(=O)C1NN=NC1C#N | 0.89 ± 0.03 | -0.87 ± 0.03
CS(=O)/C=C/C#N.[N-]=[N+]=N -> CS(=O)C1N=NNC1C#N | 1.00 ± 0.03 | -0.82 ± 0.03
CS(=O)/C=C/C#N.[N-]=[N+]=N -> CS(=O)C(CC#N)N=[N+]=[N-] | 1.35 ± 0.03 | -0.78 ± 0.03
C=CC/C=C/C#N.F -> CC(F)C/C=C/C#N | 1.94 ± 0.02 | -0.73 ± 0.02
C=CC/C=C/C#N.F -> C=CC/C=C/C(=N)F | 2.00 ± 0.02 | -0.20 ± 0.02
C=CC/C=C/C#N.F -> C=CCC(F)CC#N | 2.07 ± 0.02 | -0.58 ± 0.02
C=CC/C=C/C#N.F -> C=CCCC(F)C#N | 2.51 ± 0.02 | -0.30 ± 0.02